Calculated reaction path (electronic energies, gas phase; machine-learned potential, ±0.7 kcal/mol)

CC#CC(N)(Cl)CCC → CC#CC(=N)CCC.Cl (loss of hydrogen chloride)

Start (Å)
C -1.32 2.76 -2.08
C -0.49 1.69 -1.55
C 0.21 0.81 -1.12
C 1.04 -0.26 -0.58
N 0.61 -1.52 -1.07
Cl 2.79 0.11 -1.16
C 1.12 -0.23 0.95
C -0.23 -0.36 1.66
C -0.79 -1.77 1.76
H -0.71 3.62 -2.36
H -1.86 2.43 -2.97
H -2.04 3.09 -1.34
H 1.22 -2.26 -0.76
H 0.58 -1.53 -2.08
H 1.59 0.71 1.22
H 1.79 -1.03 1.26
H -0.09 0.04 2.67
H -0.95 0.30 1.18
H -1.69 -1.78 2.36
H -1.02 -2.17 0.78
H -0.06 -2.44 2.23

Saddle point (Å), 19.9 kcal/mol above the start
C -1.20 2.88 -2.27
C -0.62 1.71 -1.65
C -0.11 0.74 -1.13
C 0.58 -0.32 -0.50
N 0.73 -1.45 -1.13
Cl 3.38 -0.37 -0.99
C 0.92 -0.20 0.95
C -0.33 -0.40 1.82
C -0.79 -1.85 1.88
H -0.41 3.61 -2.47
H -1.68 2.62 -3.21
H -1.93 3.34 -1.62
H 1.50 -2.03 -0.81
H 0.55 -1.47 -2.13
H 1.35 0.79 1.09
H 1.70 -0.93 1.18
H -0.07 -0.06 2.82
H -1.13 0.25 1.47
H -1.66 -1.95 2.52
H -1.06 -2.22 0.89
H -0.00 -2.49 2.28

Product (Å), 0.8 kcal/mol from the start
C -2.07 2.44 -2.15
C -1.03 1.58 -1.60
C -0.17 0.85 -1.16
C 0.83 -0.02 -0.60
N 1.41 -0.92 -1.29
Cl 3.18 -3.02 0.08
C 1.15 0.15 0.86
C -0.07 -0.09 1.75
C -0.62 -1.50 1.62
H -1.63 3.37 -2.52
H -2.57 1.96 -2.98
H -2.80 2.69 -1.39
H 2.45 -2.12 -0.56
H 1.10 -0.93 -2.25
H 1.51 1.17 1.01
H 1.95 -0.54 1.11
H 0.22 0.10 2.79
H -0.85 0.64 1.51
H -1.45 -1.67 2.30
H -0.98 -1.69 0.61
H 0.15 -2.24 1.83

Changing bonds at start, saddle and product (Å; atoms numbered as listed): C4–Cl6 1.88, 2.85, 3.88; N5–H13 1.01, 1.02, 1.74; Cl6–H13 2.87, 2.52, 1.33


COCOC[C@]1(S)C[C@H]1C → COCOCC(=S)C(C)C

Start (Å)
C -1.25 1.98 -2.68
O -1.77 2.19 -1.38
C -0.77 2.53 -0.46
O 0.14 1.50 -0.22
C -0.47 0.37 0.38
C 0.60 -0.58 0.83
S 1.63 0.01 2.16
C 1.19 -1.49 -0.22
C 0.25 -2.05 0.81
C 0.73 -3.01 1.86
H -0.58 1.12 -2.71
H -2.10 1.79 -3.33
H -0.71 2.86 -3.04
H -1.30 2.81 0.45
H -0.17 3.37 -0.83
H -1.08 0.69 1.24
H -1.13 -0.13 -0.34
H 2.15 1.04 1.48
H 0.85 -1.36 -1.24
H 2.23 -1.74 -0.10
H -0.76 -2.24 0.46
H 1.73 -2.76 2.19
H 0.07 -3.01 2.73
H 0.76 -4.02 1.45

Saddle point (Å), 59.0 kcal/mol above the start
C -1.31 2.02 -2.65
O -1.82 2.23 -1.35
C -0.81 2.53 -0.43
O 0.06 1.47 -0.20
C -0.56 0.36 0.42
C 0.50 -0.50 1.06
S 1.43 0.18 2.45
C 1.35 -1.34 -0.16
C 0.38 -1.98 0.80
C 0.89 -2.97 1.81
H -0.64 1.16 -2.68
H -2.16 1.84 -3.30
H -0.76 2.90 -3.00
H -1.33 2.81 0.50
H -0.18 3.35 -0.79
H -1.23 0.69 1.22
H -1.14 -0.20 -0.31
H 1.63 -0.13 0.68
H 1.05 -1.08 -1.16
H 2.40 -1.56 0.02
H -0.56 -2.24 0.33
H 1.82 -2.63 2.24
H 0.17 -3.07 2.62
H 1.03 -3.94 1.34

Product (Å), -6.1 kcal/mol from the start
C -1.15 1.79 -2.57
O -1.84 2.07 -1.37
C -0.99 2.48 -0.35
O -0.15 1.47 0.12
C -0.87 0.43 0.77
C 0.12 -0.43 1.53
S 0.64 0.05 2.99
C 1.29 -1.30 -0.48
C 0.58 -1.68 0.82
C 1.43 -2.60 1.67
H -0.42 0.99 -2.44
H -1.89 1.49 -3.30
H -0.63 2.68 -2.93
H -1.63 2.85 0.45
H -0.31 3.27 -0.70
H -1.59 0.86 1.47
H -1.41 -0.17 0.03
H 2.21 -0.76 -0.26
H 0.68 -0.67 -1.12
H 1.55 -2.20 -1.03
H -0.35 -2.21 0.55
H 2.38 -2.12 1.93
H 0.94 -2.87 2.59
H 1.65 -3.51 1.11

Changing bonds at start, saddle and product (Å; atoms numbered as listed): C6–C8 1.51, 1.70, 2.48; S7–H18 1.34, 1.81, 3.70; C8–H18 3.19, 1.49, 1.09


C=C1NC1=C → C=C1CC1=N ([1,3] shift of a group)

Start (Å)
C 1.77 -0.43 -0.63
C 0.52 -0.41 -0.21
N -0.47 -1.20 0.47
C -0.74 0.15 0.06
C -1.67 1.09 0.11
H 2.18 0.41 -1.17
H 2.40 -1.29 -0.45
H -0.32 -1.34 1.46
H -2.60 0.92 0.62
H -1.50 2.03 -0.38

Saddle point (Å), 50.6 kcal/mol above the start
C 1.42 -0.50 -0.08
C 0.07 -0.63 -0.16
N -0.55 -1.90 -0.06
C -0.77 0.45 -0.52
C -1.28 1.59 -0.11
H 1.89 0.43 -0.35
H 2.04 -1.34 0.19
H -0.26 -2.33 0.82
H -1.09 1.96 0.89
H -1.91 2.20 -0.75

Product (Å), -3.6 kcal/mol from the start
C 1.03 -0.25 0.33
C -0.17 -0.91 -0.29
N -0.73 -1.93 -0.77
C -0.26 0.47 0.03
C -0.93 1.62 0.07
H 1.89 -0.04 -0.29
H 1.25 -0.48 1.37
H -0.10 -2.72 -0.75
H -0.48 2.51 0.47
H -1.94 1.67 -0.30

Changing bonds at start, saddle and product (Å; atoms numbered as listed): N3–C4 1.43, 2.40, 2.57; C1–C4 2.67, 2.43, 1.51